Calculated reaction path (gas phase, no zero-point energy; from a machine-learned potential, ±0.3 kcal/mol)

CC(C)=CC(C)C → C.C=C(C)/C=C/C (loss of methane)

21
reactant, positions in Å
C 0.952 -1.762 0.997
C -0.001 -1.365 -0.092
C -0.589 -2.520 -0.850
C -0.329 -0.105 -0.400
C 0.149 1.168 0.234
C -1.023 1.910 0.875
C 0.829 2.054 -0.809
H 1.390 -0.913 1.513
H 1.762 -2.367 0.587
H 0.441 -2.382 1.737
H -1.108 -3.202 -0.175
H -1.293 -2.184 -1.609
H 0.197 -3.098 -1.340
H -1.037 0.042 -1.213
H 0.877 0.940 1.014
H -1.786 2.131 0.127
H -1.486 1.310 1.659
H -0.696 2.855 1.309
H 1.689 1.553 -1.251
H 1.166 2.990 -0.363
H 0.132 2.298 -1.613

21
transition state, 79.0 kcal/mol above the reactant
C 0.529 -1.409 0.962
C -0.076 -1.411 -0.341
C -1.053 -2.482 -0.714
C 0.004 -0.230 -1.076
C 0.714 0.865 -0.624
C -0.213 1.210 1.800
C 0.587 2.226 -1.214
H 0.118 -0.356 1.431
H 1.593 -1.180 0.996
H 0.292 -2.266 1.588
H -1.788 -2.626 0.080
H -1.585 -2.235 -1.632
H -0.551 -3.440 -0.859
H -0.647 -0.106 -1.936
H 1.524 0.717 0.073
H -0.915 1.750 1.177
H -0.671 0.802 2.695
H 0.702 1.755 2.003
H 1.501 2.526 -1.729
H 0.411 2.965 -0.426
H -0.241 2.280 -1.920

21
product, 18.6 kcal/mol relative to the reactant
C 1.064 -1.878 0.139
C 0.003 -1.479 -0.573
C -1.219 -2.339 -0.719
C -0.039 -0.182 -1.268
C 0.530 0.943 -0.824
C -0.174 1.046 2.757
C 0.483 2.253 -1.539
H -0.019 0.060 2.327
H 1.959 -1.276 0.201
H 1.059 -2.824 0.663
H -2.103 -1.822 -0.346
H -1.400 -2.567 -1.771
H -1.109 -3.277 -0.179
H -0.605 -0.150 -2.195
H 1.053 0.918 0.125
H -0.832 1.620 2.110
H -0.624 0.951 3.741
H 0.781 1.557 2.847
H 1.489 2.609 -1.768
H 0.011 3.017 -0.920
H -0.072 2.174 -2.472

Bond lengths, start to saddle to product (Å; atoms in order): C1–H8 1.09, 1.22, 3.12; C5–C6 1.53, 2.62, 3.65; C6–H8 3.77, 1.64, 1.09


ClCBr.[Cl-] → ClCCl.[Br-] (substitution at carbon)

6
reactant, positions in Å
C -0.182 0.385 0.146
Br 0.868 1.849 -0.585
Cl -1.415 0.986 1.265
H -0.650 -0.138 -0.675
H 0.489 -0.287 0.659
Cl 0.224 -2.680 -0.538

6
transition state, 14.1 kcal/mol above the reactant
C -0.131 0.025 0.064
Br 0.939 2.136 -0.621
Cl -1.327 0.594 1.147
H -0.404 -0.087 -0.962
H 0.818 -0.243 0.469
Cl -0.559 -2.311 0.174

6
product, -7.2 kcal/mol relative to the reactant
C -0.372 -0.268 0.236
Br 1.671 1.936 -1.266
Cl -1.638 0.233 1.374
H -0.549 0.198 -0.721
H 0.590 0.049 0.613
Cl -0.368 -2.036 0.037

Bond lengths, start to saddle to product (Å; atoms in order): C1–Br2 1.94, 2.46, 3.36; C1–Cl6 3.17, 2.38, 1.78